Computed reactions, easiest found (gas phase, electronic energies; products apart; closed-shell steps only; from a machine-learned potential, ±3 kJ/mol)

Start: C=C(C)C(O)C#CCN
  C#CC.NCC=C=CO   barrier 289 kJ/mol, reaction energy +148 kJ/mol
  C=C=C.NCC=C=CO   barrier 296 kJ/mol, reaction energy +153 kJ/mol
  C#CCN.C=C(C)C=O   barrier 316 kJ/mol, reaction energy +44 kJ/mol
  C[C@H]1CNCC#C[C@@H]1O   barrier 319 kJ/mol, reaction energy +40 kJ/mol
  C=C(C)C(O)/C=C1\CN1   barrier 396 kJ/mol, reaction energy +27 kJ/mol